Isomers, calculated energies in kcal/mol (gas phase, electronic energies; best shapes found; from a machine-learned potential)

isomer,energy
C/C=C/[SiH2]OC,0.0
C=CC[SiH2]OC,2.1 ± 0.4
CO[SiH2]C1CC1,7.6 ± 0.4
CC/C=[SiH]\OC,24.8 ± 0.4

---

isomer,energy
CP1[C@]2(C)C(=O)OCC[C@]12C,0.0
C=C1CCOP(C)C1(C)C=O,3.2 ± 0.8
C=C1CCOC(=O)C1(C)PC,4.7 ± 0.8
C=CC(=C)C(C)(PC)C(=O)O,13.4 ± 0.8

---

isomer,energy
O=C1C=C(O)CCC1,0.0
O=C1CC=C(O)CC1,7.3 ± 0.3
O=C1C=CC(O)CC1,9.8 ± 0.3
O=CC1C=C(O)CC1,16.4 ± 0.3
OC1=CCC(O)C=C1,20.4 ± 0.3
O=C1CC[C@H]2O[C@H]2C1,21.8 ± 0.3
OC1=C[C@@H]2O[C@@H]2CC1,30.7 ± 0.3
C=CO/C=C\C(=C)O,46.5 ± 0.3

---

isomer,energy
C[SiH2]O,0.0
CO[SiH3],25.2 ± 0.2
C[OH+][SiH2-],81.4 ± 0.2

---

isomer,energy
O=NCO[SiH2]O,0.0
O=[NH+]CO[SiH2][O-],33.0 ± 0.4
O=NOCO[SiH3],46.6 ± 0.4
O=[N+]([O-])CO[SiH3],47.6 ± 0.4
[O-]/[N+](O)=C\O[SiH3],59.2 ± 0.4

---

isomer,energy
C[SiH](OCC1CC1)C(=O)O,0.0
O=C(O)C[SiH2]OCC1CC1,2.2 ± 0.7
C=C(O)O[SiH2]OCC1CC1,5.3 ± 0.7
O[C@@H]1C[SiH2]O[C@H](C2CC2)O1,15.5 ± 0.7

---

isomer,energy
O=C[C@H]1CSN[C@H]1O,0.0
OCC1=CSNC1O,8.8 ± 0.6
O[C@@H]1NSC[C@@]12CO2,19.3 ± 0.6
NSCC1(C=O)CO1,25.6 ± 0.6

---

isomer,energy
FCCO[SiH2]F,0.0
FCC(F)O[SiH3],49.0 ± 0.4
FC(F)CO[SiH3],49.2 ± 0.4

---

isomer,energy
C/C=N\OC,0.0
C/C=[N+](/C)[O-],0.4 ± 0.4
C=CN(C)O,8.0 ± 0.4
[CH2-]/[N+](O)=C/C,38.5 ± 0.4
[CH]N(C)OC,44.8 ± 0.4

---

isomer,energy
CCC(=P)/C=C/N,0.0
CC/C(P)=C/C=N,3.1 ± 0.5
C=C/C(P)=C\CN,11.9 ± 0.5
N=CCC1(P)CC1,12.5 ± 0.5
N/C=C/C1(P)CC1,13.5 ± 0.5
NCC1PC12CC2,20.8 ± 0.5
NC(P)C=C1CC1,30.3 ± 0.5
[NH3+]/C=[C-]/C1(P)CC1,81.7 ± 0.5